[1,4] hydrogen shift, calculated reaction energy and barrier (gas phase, electronic energies; closed-shell steps only)

reaction energy, barrier in kcal/mol
CCSC(N)=C1CCC1 → CCS/C([NH3+])=C1/[CH-]CC1: 50 ± 1, 62 ± 1
CCCC(O)=C=N → CCCC([O-])=C=[NH2+]: 7 ± 1, 36 ± 1
C=c1[nH]/c(=C(\C)N)nc1N → CC(=[NH2+])c1nc([NH-])c(C)[nH]1: 15 ± 1, 48 ± 1
N#COC1=CCCN1N → N#COC1=[N+]([NH-])CCC1: 11 ± 1, 70 ± 1
C=C(C)C(=O)/N=C/F → C=C(C)/C(O)=N/[C]F: 43 ± 1, 44 ± 1
C[C@@H]1N(C)C[C@@]1(C)O → CC1[NH+](C)CC1(C)[O-]: 34 ± 1, 38 ± 1
CC1(C)O/C1=C\O → CC1(C)[OH+]/C1=C\[O-]: 36 ± 1, 37 ± 1
C/C(N)=C(/[S-])C#[O+] → C=C(N)C(=S)C=O: 4 ± 1, 44 ± 2
C=NC1=COCNN1 → C[N-]C1=COC[NH+]=N1: 29 ± 2, 60 ± 1
S=CC(=S)CNS → [S-]C(/C=[NH+]\S)=C/S: 17 ± 1, 42 ± 2
C=C(/C=N/C)N=C(C)C → C=C(C#[N+]C)[N-]C(C)C: 50 ± 1, 66 ± 1
CNC(=C=N[SiH3])C(C)C → C/N=C(/[C]N[SiH3])C(C)C: 21 ± 1, 41 ± 1